Computed activation energies (gas phase, no zero-point energy; closed-shell steps only; machine-learned potential, ±0.8 kcal/mol)

reaction, barrier (kcal/mol)
C=CCCOP(=O)(OC)OC -> C=CC=C.COP(=O)(O)OC | 48.1
C=CCCOP(=O)(OC)OC -> COP12(OC)OCCC1CO2 | 55.3
C=CCCOP(=O)(OC)OC -> C=CCCOP1(O)(OC)CO1 | 68.7
C=CCCOP(=O)(OC)OC -> C=CCC1OP1(O)(OC)OC | 72.3
C=CCCOP(=O)(OC)OC -> C=C1CCO[PH](OC)(OC)O1 | 97.8
C=CCCOP(=O)(OC)OC -> CO[PH]1(OC)OC=CCCO1 | 99.0
COP(=O)(OC)OCCC#N -> C=CC#N.COP(=O)(O)OC | 41.7
COP(=O)(OC)OCCC#N -> COP1(O)(OC)OC1CC#N | 67.7
COP(=O)(OC)OCCC#N -> COP1(O)(OCCC#N)CO1 | 69.9
COP(=O)(OC)OCCC#N -> COP(=O)(OC)OCC=C=N | 94.5
COP(=O)(OC)OCCC#N -> C=O.CO[PH](=O)OCCC#N | 101.4
COP(=O)(OC)OCCC#N -> COP(=O)(OC)OC(C)C#N | 106.5
COP(=O)(OC)OCC(N)=O -> COP1(O)(OC)OCC(=N)O1 | 45.4
COP(=O)(OC)OCC(N)=O -> COP(=O)(OC)OCC(=N)O | 49.3
COP(=O)(OC)OCC(N)=O -> COP1(O)(OC)OC=C(N)O1 | 53.8
COP(=O)(OC)OCC(N)=O -> COP1(N)(OC)OCC(=O)O1 | 59.9
COP(=O)(OC)OCC(N)=O -> COP(=O)(OC)O/C=C(\N)O | 63.8
COP(=O)(OC)OCC(N)=O -> COP1(O)(OCC(N)=O)CO1 | 67.6
COP(=O)(OC)OC -> COP1(O)(OC)CO1 | 68.2
COP(=O)(OC)OC -> C=O.CO[PH](=O)OC | 106.0
COP(=O)(OC)OCBr -> C=O.COP(=O)(Br)OC | 60.7
COP(=O)(OC)OCBr -> COP1(O)(OC)OC1Br | 63.4
COP(=O)(OC)OCBr -> COP1(O)(OCBr)CO1 | 69.4
COP(=O)(OC)OCBr -> CO[PH](=O)OC.O=CBr | 91.1
COP(=O)(OC)OCBr -> COP(O)OC.O=CBr | 97.4
COP(=O)(OC)OCBr -> C=O.CO[PH](=O)OCBr | 98.5
COP(=O)(OC)OCS -> C=S.COP(=O)(O)OC | 23.2
COP(=O)(OC)OCS -> COP1(O)(OC)OC1S | 61.1
COP(=O)(OC)OCS -> COP1(O)(OCS)CO1 | 70.6
COP(=O)(OC)OCS -> COP(=O)(OC)OC=S.[H][H] | 85.2